Computed reactions, easiest found (gas phase, electronic energies; reactants and products apart)

CC1(N=S)CC1.O=C1CCPO1
* CC1(NSOC2=CCPO2)CC1, activation energy 93 ± 9 kJ/mol; ΔE -8 ± 9 kJ/mol
* CC1(N=S)COPCCC(=O)C1, activation energy 326 ± 9 kJ/mol; ΔE -42 ± 9 kJ/mol

CC(=O)CSO.NSC(O)Br
* C[C@](O)(CSO)O[C@@H](Br)SN, activation energy 160 ± 3 kJ/mol; ΔE -23 ± 3 kJ/mol
* C.O=C(CSO)NSC(O)Br, activation energy 341 ± 3 kJ/mol; ΔE -56 ± 3 kJ/mol
* C.NSC(O)(Br)C(=O)CSO, activation energy 355 ± 4 kJ/mol; ΔE -8 ± 3 kJ/mol